C=C=Cc1ccc(F)cc1 with 6 partners: lowest calculated barriers found (electronic energies, gas phase; relative to separate molecules; machine-learned potential)

methylborane: C=C(BC)Cc1ccc(F)cc1, barrier 4 ± 4 kJ/mol, ΔE -192 ± 4 kJ/mol
furan: C=C1[C@@H]2C=C[C@@H](O2)[C@@H]1c1ccc(F)cc1, barrier 83 ± 5 kJ/mol, ΔE -87 ± 4 kJ/mol
methylamine: C=C([CH-]c1ccc(F)cc1)[NH2+]C, barrier 95 ± 4 kJ/mol, ΔE 74 ± 4 kJ/mol
phosphine: C=C/C=C1/C=CC(F)=CC1P, barrier 125 ± 9 kJ/mol, ΔE -37 ± 3 kJ/mol
hydrogen sulfide: Fc1ccc(/C=C\CS)cc1, barrier 137 ± 9 kJ/mol, ΔE -125 ± 3 kJ/mol
cyclopentadiene: C=C=C[C@@]12C=CC(F)=C[C@@H]1[C@H]1C=C[C@@H]2C1, barrier 145 ± 5 kJ/mol, ΔE 32 ± 5 kJ/mol